Addition, calculated barrier and reaction energy (gas phase, no zero-point energy; relative to separate molecules; closed-shell steps only; ±0.8 kcal/mol)

barrier, reaction energy in kcal/mol
C=COC.COC(=O)CBr | C=C(OC)C(O)(CBr)OC | 76 | -1
CC(=O)OC[SiH3].c1ccncc1 | CC(=O)OC[SiH2]C1C=CCC=N1 | 45 | +1
C1=CCC=C1.COC(=O)CSC | COC(O)(CSC)C1C=CC=C1 | 36 | +2
C=CO.CC(=O)OCN(C)C | CN(C)COC(C)(O)CC=O | 28 | -2
C=C(N)[SiH2]Br.C=C=NC#CCl | C=CN=C=C(Cl)[SiH](Br)C(=C)N | 30 | -60
C#N.CC(=O)CCOC(C)=O | C=C(CCOC(C)=O)OC=N | 41 | +6